Retro-[2+2] cycloaddition: 12 computed examples (gas phase, electronic energies; products apart; closed-shell steps only; from a machine-learned potential)

(barrier, reaction energy; kcal/mol)
CC[C@H]1C[C@@H](F)[C@H]1C | C/C=C\CC.C=CF | 68.3 ± 2.1 | 25.0 ± 0.6
C[C@H]1C(=O)[C@@H](C)N1N | C/C=N/N.CC=C=O | 38.6 ± 0.6 | 14.3 ± 0.6
C=CCN1C(=O)CC1C | C=CC.C=CCN=C=O | 53.2 ± 0.6 | 17.6 ± 0.6
NC/C(F)=C/C1CCO1 | C=C/C=C(\F)CN.C=O | 53.7 ± 2.1 | 7.9 ± 0.6
CP1C(=O)CC1O | C/P=C/O.C=C=O | 45.3 ± 0.5 | 27.2 ± 0.5
C[C@]1(Cl)[C@H]2CO[C@H]21 | C=O.CC1(Cl)C=C1 | 72.9 ± 2.1 | 25.7 ± 0.5
COC1=NOC1(O)P(C)O | COC#N.CP(O)C(=O)O | 45.1 ± 0.7 | -41.5 ± 0.7
CCC12CCN1CCO2 | C=C.CCC1=NCCO1 | 60.4 ± 2.1 | 5.2 ± 0.6
C=C1CC(C)(CC)O1 | C=C(C)CC.C=C=O | 50.7 ± 2.0 | 12.4 ± 0.3
C[C@]12C[SiH2][C@H]1CCO2 | C=[SiH2].CC1=CCCO1 | 56.7 ± 0.6 | 46.3 ± 0.6
C1OC2(CS2)O1 | C=O.O=C1CS1 | 40.6 ± 0.4 | -1.3 ± 0.5
CNN1CC(C#N)S1 | C=CC#N.CNN=S | 48.1 ± 2.1 | 8.4 ± 0.6